Lowest calculated barriers found (electronic energies, gas phase; closed-shell steps only; machine-learned potential)

CC(C)C(C)(C)C(=O)CC=O
→ CC(C)C(C)(C)C(=O)/C=C/O: Ea = 265 ± 2 kJ/mol; reaction energy +21 ± 2 kJ/mol  ([1,3] hydrogen shift)
→ CC(C)[C@@]1(C)C[C@H](O)CC1=O: Ea = 325 ± 2 kJ/mol; reaction energy -37 ± 2 kJ/mol
→ C[C@@H]1CO[C@@H](CC=O)C1(C)C: Ea = 391 ± 9 kJ/mol; reaction energy +18 ± 2 kJ/mol